Addition: 10 computed examples (gas phase, electronic energies; relative to separate molecules; closed-shell steps only)

reaction energy, barrier in kcal/mol
Br.C=C/C=C/CC>>C=CC(Br)CCC  -17.1 ± 0.5  32.0 ± 0.6
C=C/C=C/c1ccco1.[SiH4]>>C=CC/C=C1/OC=CC1[SiH3]  -5.9 ± 0.7  39.1 ± 0.7
C/C=C\CCl.CS>>CCC(CCl)SC  -24.4 ± 0.5  44.5 ± 0.5
C=C/C=C\CO.O=CO>>C=CC(/C=C\O)C(O)O  -3.6 ± 0.4  45.2 ± 0.4
C=CC.c1ccoc1>>C=CCC1C=COC1  -4.0 ± 0.3  46.3 ± 0.3
C=C(C)CF.c1cc[nH]c1>>CC(C)(CF)C1C=CN=C1  -7.6 ± 0.7  48.5 ± 0.7
C=C(C)c1ccc(N)cc1.CO>>COC(C)(C)c1ccc(N)cc1  -16.5 ± 0.8  49.4 ± 0.9
C=C/C=C\F.NN>>C=CCC(F)NN  -26.9 ± 0.5  51.5 ± 0.5
C=C/C=C\CO.CO>>C/C=C\C(CO)OC  -16.9 ± 0.3  51.9 ± 0.4
C/C=C/CO.C=CO>>C=COC(CC)CO  -16.6 ± 0.3  53.4 ± 0.3